Computed reactions, easiest found (gas phase, electronic energies; relative to separate molecules; products apart, ions in contact; closed-shell steps only)

FC#CN1OO1.O/C=C/NS
  O=NC#CF.O[C@@H]1O[C@H]1NS   energy change -80.4 ± 0.8 kcal/mol   Ea = 5.0 ± 0.9 kcal/mol
  O=CC(NS)C(F)=C=NOO   energy change -92.4 ± 0.8 kcal/mol   Ea = 9.6 ± 0.9 kcal/mol
  FC=C=[N+]1OO1.O/C=C/N[S-]   energy change +7.2 ± 2.2 kcal/mol   Ea = 17.8 ± 0.9 kcal/mol

* * *

C=C(CC)C(N)CCl
  C=C(N)C(=C)CC.Cl   energy change +10.6 ± 0.6 kcal/mol   Ea = 58.7 ± 0.6 kcal/mol
  C=C(CC)C([NH3+])[CH-]Cl   energy change +62.1 ± 0.6 kcal/mol   Ea = 69.4 ± 0.6 kcal/mol
  CC[C@@]1(C)N[C@H]1CCl   energy change +7.0 ± 0.6 kcal/mol   Ea = 76.1 ± 0.6 kcal/mol
  C=C(C=N)CC.CCl   energy change +15.8 ± 0.6 kcal/mol   Ea = 81.6 ± 0.6 kcal/mol
  C=CCC.N/C=C\Cl   energy change +20.8 ± 0.6 kcal/mol   Ea = 106.5 ± 0.6 kcal/mol
  C=C(CC)CC(N)Cl   energy change -5.2 ± 0.6 kcal/mol   Ea = 121.6 ± 0.7 kcal/mol

* * *

C=CC(O/C=C/CF)[N+](=O)[O-]
  C=C[C@@H]1O[C@@H]2ON1O[C@H]2CF   energy change -5.8 ± 0.8 kcal/mol   Ea = 37.3 ± 0.8 kcal/mol
  O=NOC/C=C\O/C=C/CF   energy change +1.0 ± 0.8 kcal/mol   Ea = 39.3 ± 0.8 kcal/mol
  C=CC(O/C=C/CF)ON=O   energy change -1.5 ± 0.8 kcal/mol   Ea = 49.5 ± 0.8 kcal/mol
  C=C[C]O/C=C/CF.O=NO   energy change +60.0 ± 0.8 kcal/mol   Ea = 55.2 ± 0.8 kcal/mol
  C=C=CO/C=C/CF.O=NO   energy change +31.4 ± 0.8 kcal/mol   Ea = 56.0 ± 0.8 kcal/mol
  C=C/C(O/C=C/CF)=[N+](/[O-])O   energy change +10.1 ± 0.8 kcal/mol   Ea = 63.9 ± 0.8 kcal/mol

* * *

CC(N)(O)C1(Br)CNC1
  CC1(O)[NH2+]C12CNC2.[Br-]   energy change +35.3 ± 0.7 kcal/mol   Ea = 41.9 ± 0.7 kcal/mol
  CC(=O)C1(Br)CNC1.N   energy change +11.2 ± 0.6 kcal/mol   Ea = 44.9 ± 0.6 kcal/mol
  CC(=N)C1(Br)CNC1.O   energy change +14.9 ± 0.7 kcal/mol   Ea = 57.8 ± 0.6 kcal/mol
  C=C(N)C1(Br)CNC1.O   energy change +17.9 ± 0.6 kcal/mol   Ea = 66.0 ± 0.6 kcal/mol
  [CH2-]C([NH3+])(O)C1(Br)CNC1   energy change +67.1 ± 0.6 kcal/mol   Ea = 72.2 ± 0.6 kcal/mol
  BrC1CNC1.CC(N)=O   energy change +1.9 ± 0.6 kcal/mol   Ea = 73.4 ± 0.7 kcal/mol
  C[C@@]1(N)CNC[C@@]1(O)Br   energy change -18.6 ± 0.6 kcal/mol   Ea = 88.1 ± 0.6 kcal/mol

* * *

C=CCC(C=C)O/C=C\CCO
  C=CC/C=C/CC(C=O)CCO   energy change -16.5 ± 0.5 kcal/mol   Ea = 32.3 ± 0.5 kcal/mol
  C=C/C=C/C=C.O=CCCCO   energy change -1.8 ± 0.5 kcal/mol   Ea = 45.5 ± 0.5 kcal/mol
  C=C/C=C\OC(C=C)CC=C.O   energy change +9.2 ± 0.5 kcal/mol   Ea = 70.4 ± 0.5 kcal/mol

* * *

FC1=C2CN2N=C1
  C=C1N=NC=C1F   energy change -36.3 ± 0.5 kcal/mol   Ea = 6.6 ± 0.5 kcal/mol
  FC1=CNN2C=C12   energy change +36.3 ± 0.5 kcal/mol   Ea = 66.3 ± 0.5 kcal/mol